Computed reactant, transition state and product (electronic energies, gas phase; ±0.6 kcal/mol)

C#C[C@@H]1CN[C@]1(C)F → C#CC1CN=C1C.F (loss of hydrogen fluoride)

Start (Å)
C -0.949 2.803 -0.768
C -0.298 1.850 -0.424
C 0.489 0.705 -0.018
C 1.320 -0.067 -1.071
N 0.907 -1.312 -0.385
C -0.226 -0.651 0.215
C -0.649 -1.089 1.585
F -1.348 -0.724 -0.616
H -1.529 3.639 -1.073
H 1.102 0.942 0.850
H 0.907 0.053 -2.071
H 2.392 0.108 -1.076
H 0.684 -2.116 -0.955
H -0.976 -2.127 1.553
H -1.474 -0.469 1.932
H 0.188 -1.004 2.272

Saddle point (Å), 45.4 kcal/mol above the start
C -1.037 2.592 -0.867
C -0.272 1.791 -0.399
C 0.647 0.826 0.168
C 1.546 -0.012 -0.792
N 1.019 -1.203 -0.094
C 0.087 -0.538 0.527
C -1.020 -0.985 1.372
F -0.964 -1.591 -1.235
H -1.719 3.286 -1.292
H 1.204 1.260 0.999
H 1.179 0.011 -1.813
H 2.621 0.117 -0.721
H 0.680 -2.053 -0.576
H -0.801 -0.724 2.410
H -1.918 -0.459 1.058
H -1.176 -2.051 1.255

Product (Å), 0.8 kcal/mol from the start
C -1.007 2.915 -0.714
C -0.270 2.054 -0.305
C 0.594 0.989 0.170
C 1.385 0.154 -0.882
N 0.640 -1.050 -0.427
C -0.048 -0.364 0.416
C -1.129 -0.815 1.317
F 0.397 -3.645 -0.792
H -1.649 3.681 -1.072
H 1.209 1.328 1.003
H 1.167 0.407 -1.916
H 2.457 0.081 -0.720
H 0.535 -2.710 -0.713
H -0.857 -0.626 2.356
H -2.038 -0.253 1.107
H -1.313 -1.877 1.175

Changing bonds at start, saddle and product (Å; atoms numbered as listed): N5–H13 1.01, 1.03, 1.69; C6–F8 1.40, 2.31, 3.53; F8–H13 2.49, 1.83, 0.95